[1,3] shift of a group, calculated reaction energy and barrier (gas phase, no zero-point energy; closed-shell steps only)

reaction energy, barrier in kcal/mol
OC1=C(O/N=C/F)NSC1>>O=C1NSCC1(O)/N=C/F  -65 ± 1  15 ± 1
C=NC1=C=NCC1>>C=NC1(C#N)CC1  -55 ± 2  19 ± 2
CO/C=C1/CCCC1(O)Cl>>COC(Cl)C1=C(O)CCC1  -5 ± 1  20 ± 1
C[C@H]1CCS[C@@](C)(OC=N)O1>>C[C@H]1CCS[C@@](C)(NC=O)O1  -15 ± 1  35 ± 1
OC1=CN=C=CC1>>N#CC1C=C(O)C1  -39 ± 1  38 ± 2
OC12CC=C(OCC1)O2>>O=C1O[C@]2(O)CC[C@H]1C2  -66 ± 1  40 ± 1
C=C(N)N(S)C(C)S>>CC(S)/N=C(\N)CS  -21 ± 1  47 ± 2
CNC(O)/C=C(/N)CNP>>CN/C=C/C(N)(O)CNP  -4 ± 1  47 ± 1
C=C/C(=N\C)ON>>C=CC(=O)N(C)N  -31 ± 1  47 ± 1
CCCCOC(=S)S>>CCCCSC(=O)S  -13 ± 1  48 ± 1
BCC1=CSCN(C)C=C1>>BCC1(C=S)C=CN(C)C1  11 ± 1  48 ± 1
COC(C)=C=C1CSP1C>>COC1(C)C#CCSP1C  17 ± 1  51 ± 2
F/C=N\C1(F)OCO1>>FC1=NC(F)OCO1  -24 ± 1  53 ± 1
C=C1CNC(CC)=NN1>>CCC1=NCC(=N)CN1  -19 ± 1  54 ± 2
C=C(SN)P(C)C=O>>C/P=C(/CC=O)SN  -2 ± 1  55 ± 1
CC=C=C(C)SS>>C/C=C(\S)C(C)=S  -16 ± 1  56 ± 2
CCCC1=NCCO1>>CCCC(=O)N1CC1  17 ± 1  61 ± 1
COC1(C)CSOC=C1C>>COC1OSCC(C)=C1C  -4 ± 1  63 ± 1
N#C/C=C\[O-]>>[CH-]=COC#N  68 ± 1  77 ± 1
CC(C)(C)/[NH+]=C/Oc1ccccc1>>CC(C)=[NH+]C(C)Oc1ccccc1  1 ± 1  81 ± 1